Calculated reactions (gas phase, no zero-point energy; reactants and products apart; closed-shell steps only; ±0.8 kcal/mol)

C[C:1](C(S)Cl)=[O:2].O=c1oc(=[O:3])[nH:4]s1 → C[C@:1]([C@H](S)Cl)([OH:2])[O:3]c1oc(=O)s[n:4]1 (addition): broken N4-H5; formed C1-O3, O2-H5; reaction energy -4 kcal/mol, activation energy 13 kcal/mol

O=c1[nH]s[c:3](=[O:4])o1.SC(Cl)C([CH3:1])=[O:2] → O=C1NS[C@:3]([O:2]C([C@H](S)Cl)=[CH2:1])([OH:4])O1 (addition): broken C1-H5; formed O2-C3, H5-O4; reaction energy 16 kcal/mol, activation energy 41 kcal/mol

CC(=O)C(Cl)[SH:1].O=c1[nH][s:2][c:3](=O)o1 → CC(=O)C(Cl)[S:1][C:3](=O)OC(=O)N[SH:2] (two become one): broken S1-H4, S2-C3; formed S1-C3, H4-S2; reaction energy -5 kcal/mol, activation energy 41 kcal/mol


Br[C:1]1=C[NH:2]OC1.COPC[C:4]#[CH:3] → COPC[C:4]([C:1]1(Br)C=[N:2]OC1)=[CH2:3] (addition): broken N2-H5; formed C1-C4, H5-C3; reaction energy -56 kcal/mol, activation energy 26 kcal/mol

Br[C:1]1=[CH:2]NOC1.COP[CH2:4]C#[CH:3] → COP[CH:4]=C=[CH:3][C@H:2]1NOC[C@@H:1]1Br (addition): broken C4-H5; formed C1-H5, C2-C3; reaction energy -31 kcal/mol, activation energy 34 kcal/mol

BrC1=[CH:1]NO[CH2:2]1.COPC[C:4]#[CH:3] → COPC[C:4]([CH:1]1NO[CH:2]=C1Br)=[CH2:3] (addition): broken C2-H5; formed C1-C4, H5-C3; reaction energy -41 kcal/mol, activation energy 38 kcal/mol

Br[C:1]1=[CH:2]NOC1.CO[PH:6][CH2:5][C:4]#[CH:3] → CO[PH:6][C:4]1=[CH:3][C@:1]2(Br)CON[C@@H:2]2[CH2:5]1 (two become one): broken C5-P6; formed C1-C3, C2-C5, C4-P6; reaction energy -64 kcal/mol, activation energy 60 kcal/mol


C=C[C:3](O)=C=[NH:4].O=CC[C:2]#[CH:1] → C=C[C:3](O)(C#[N:4])[C:2](CC=O)=[CH2:1] (addition): broken N4-H5; formed C1-H5, C2-C3; reaction energy -64 kcal/mol, activation energy 19 kcal/mol

N=[C:4]=C(O)C=[CH2:3].O=CC[C:2]#[CH:1] → N=[C:4]1C(O)=C[CH2:3][C:2](CC=O)=[CH:1]1 ([4+2] cycloaddition): formed C1-C4, C2-C3; reaction energy -89 kcal/mol, activation energy 22 kcal/mol

C#CCC=O.C=CC([OH:1])=[C:2]=N → C#CCC=O.C=CC(=[O:1])[CH:2]=N (hydrogen shift, carried by another molecule): broken O1-H3; formed C2-H3; reaction energy -22 kcal/mol, activation energy 56 kcal/mol


CN/C(=C(\C)OC)[NH:1][CH2:2][Cl:3] → CN/C(=C(\C)OC)[N:1]=[CH2:2].[ClH:3] (loss of hydrogen chloride): broken N1-H4, C2-Cl3; formed Cl3-H4; reaction energy 21 kcal/mol, activation energy 26 kcal/mol

CO/[C:3](C)=C(\NCCl)[NH:2][CH3:1] → CO[C:3](C)(C(NCCl)=[NH:2])[CH3:1] ([1,3] shift of a group): broken C1-N2; formed C1-C3; reaction energy -22 kcal/mol, activation energy 79 kcal/mol


CC(/C(O)=[C:2](\F)Cl)=[CH2:1] → CC1=C(O)[C:2](F)(Cl)[CH2:1]1 (ring closure (ring of 4)): formed C1-C2; reaction energy -2 kcal/mol, activation energy 41 kcal/mol


C[CH:1](/C=[CH:2]\O)[CH2:3][NH2:4] → C/[CH:1]=C/[CH2:2]O.[CH2:3]=[NH:4] (fragmentation): broken C1-C3, N4-H5; formed C2-H5; reaction energy 30 kcal/mol, activation energy 62 kcal/mol

C[CH:1](/C=C\[OH:2])[CH2:3]N → C/[CH:1]=C/C=[O:2].N[CH3:3] (loss of methylamine): broken C1-C3, O2-H4; formed C3-H4; reaction energy 17 kcal/mol, activation energy 66 kcal/mol

CC(C[NH2:3])/[CH:1]=[CH:2]\O → C[C@@H]1C[NH:3][C@@H:2](O)[CH2:1]1 (rearrangement): broken N3-H4; formed C1-H4, C2-N3; reaction energy -10 kcal/mol, activation energy 67 kcal/mol

CC(CN)/[CH:1]=C\[OH:2] → CC(CN)[CH2:1]C=[O:2] ([1,3] hydrogen shift): broken O2-H3; formed C1-H3; reaction energy -4 kcal/mol, activation energy 69 kcal/mol

NC[CH:2](/C=C\[OH:3])[CH3:1] → NC/[CH:2]=C/C=[O:3].[CH4:1] (loss of methane): broken C1-C2, O3-H4; formed C1-H4; reaction energy 14 kcal/mol, activation energy 70 kcal/mol

CC(C[NH2:3])/[CH:1]=[CH:2]\O → C[C@@H]1C[NH:3][C@H:2](O)[CH2:1]1 (rearrangement): broken N3-H4; formed C1-H4, C2-N3; reaction energy -10 kcal/mol, activation energy 71 kcal/mol